Computed reactant, transition state and product (gas phase, no zero-point energy; ±1.5 kcal/mol)

CC(C)(C)[C@@]1(C#N)C[C@@H]1C=S → CC(C)(C)C(C#N)CC=C=S

Start (Å)
C 2.20 0.06 0.47
C 0.70 -0.15 0.66
C 0.44 -1.63 0.95
C 0.19 0.68 1.84
C -0.02 0.32 -0.61
C 0.28 1.69 -0.97
N 0.53 2.78 -1.25
C -0.32 -0.58 -1.77
C -1.46 -0.12 -0.90
C -2.43 0.84 -1.42
S -4.00 0.86 -1.04
H 2.73 -0.28 1.36
H 2.57 -0.52 -0.38
H 2.44 1.11 0.30
H -0.61 -1.85 1.11
H 0.82 -2.27 0.15
H 0.98 -1.90 1.86
H 0.71 0.39 2.75
H -0.88 0.54 1.98
H 0.38 1.74 1.67
H -0.03 -1.62 -1.70
H -0.25 -0.15 -2.76
H -1.87 -0.84 -0.21
H -2.04 1.59 -2.11

Saddle point (Å), 45.6 kcal/mol above the start
C 2.19 0.21 0.51
C 0.66 0.13 0.60
C 0.26 -1.24 1.14
C 0.16 1.22 1.56
C 0.10 0.39 -0.79
C 0.42 1.64 -1.37
N 0.68 2.67 -1.84
C -0.29 -0.72 -1.74
C -1.74 -1.00 -1.48
C -2.35 -0.09 -0.71
S -3.82 0.19 -0.00
H 2.62 0.01 1.49
H 2.58 -0.53 -0.19
H 2.52 1.19 0.19
H -0.82 -1.35 1.18
H 0.67 -2.05 0.54
H 0.65 -1.34 2.15
H 0.64 1.10 2.53
H -0.92 1.15 1.70
H 0.40 2.22 1.18
H 0.32 -1.60 -1.53
H -0.10 -0.43 -2.77
H -2.25 -1.86 -1.91
H -1.56 0.74 -0.47

Product (Å), -0.4 kcal/mol from the start
C 2.03 -0.04 0.41
C 0.55 0.25 0.65
C -0.10 -0.98 1.28
C 0.42 1.43 1.61
C -0.17 0.62 -0.68
C 0.51 1.76 -1.31
N 1.07 2.64 -1.81
C -0.30 -0.52 -1.71
C -1.56 -1.34 -1.58
C -2.64 -0.98 -0.91
S -3.89 -0.55 -0.09
H 2.51 -0.29 1.36
H 2.18 -0.88 -0.26
H 2.54 0.83 -0.01
H -1.16 -0.81 1.48
H -0.01 -1.86 0.64
H 0.39 -1.20 2.23
H 0.91 1.20 2.56
H -0.63 1.64 1.82
H 0.88 2.33 1.20
H 0.56 -1.19 -1.63
H -0.27 -0.10 -2.71
H -1.62 -2.28 -2.11
H -1.17 0.97 -0.42

Bond lengths, start to saddle to product (Å; atoms in order): C5-C9 1.53, 2.41, 2.57; C10-H24 1.09, 1.17, 2.49; C5-H24 2.81, 1.74, 1.09